[1,2] hydrogen shift, calculated barrier and reaction energy (electronic energies, gas phase; closed-shell steps only; ±0.6 kcal/mol)

barrier, reaction energy in kcal/mol
CC#C[Si@H]1S[C@@H]1CC | CC#C[Si-]1[SH+]C1CC | 40 | 29
C=COCC1CC[SiH2]N=N1 | C=COCC1CC[SiH]=[NH+][N-]1 | 58 | 18
CCC(N)N1C=CO1 | CCC(N)N1[C]CO1 | 63 | 24
C[C@H]1[C@H](F)[C@H](F)C2=NCN[C@@H]21 | C[C@@H]1C2=C([N-]C[NH2+]2)[C@@H](F)[C@H]1F | 69 | 37
CNNCC(C)C | [CH2-][NH2+]NCC(C)C | 82 | 57
CC1NN=CC1=S | CC1N[NH+]=C=C1[S-] | 84 | 45